Lowest calculated barriers found (gas phase, electronic energies; reactants and products apart; closed-shell steps only; from a machine-learned potential, ±3 kJ/mol)

{"reactant": "C#CC1NN1C.N=C1CCBS1", "reactions_kj_mol": [{"product": "C=C(NC1=CCBS1)C1NN1C", "reaction_energy": -143, "barrier": 140, "type": "addition"}, {"product": "CN1NC1=C=CC1(N)CCBS1", "reaction_energy": -36, "barrier": 170, "type": "addition"}]}

---

{"reactant": "CCC(CC)C(C)([SiH3])CO", "reactions_kj_mol": [{"product": "C=O.CCC(CC)C(C)[SiH3]", "reaction_energy": 66, "barrier": 380, "type": "loss of formaldehyde"}]}

---

{"reactant": "CNN([C@@H](C)O)[C@H](CO)OC", "reactions_kj_mol": [{"product": "CC=O.CNNC(CO)OC", "reaction_energy": 62, "barrier": 183, "type": "loss of acetaldehyde"}, {"product": "C=N.CO[C@@H](CO)N[C@@H](C)O", "reaction_energy": -22, "barrier": 300}, {"product": "C=O.CNN(COC)C(C)O", "reaction_energy": 75, "barrier": 423, "type": "loss of formaldehyde"}]}